Easiest reactions found, calculated (gas phase, no zero-point energy; reactants and products apart; closed-shell steps only; machine-learned potential)

{
  "reactant": "C=C(C(C)=N)/C(O)=C/S",
  "reactions_kcal_mol": [
    {
      "product": "CC(=N)C1=C(O)C(S)C1",
      "barrier": 39,
      "reaction_energy": 7,
      "error": 1,
      "type": "ring closure (ring of 4)"
    },
    {
      "product": "C=C1C(C)=NC1(O)CS",
      "barrier": 79,
      "reaction_energy": 11,
      "error": 2
    }
  ]
}


{
  "reactant": "CC(=N)CCO.NC/C=N\\F",
  "reactions_kcal_mol": [
    {
      "product": "C=C(CCO)NC(CN)NF",
      "barrier": 37,
      "reaction_energy": -3,
      "error": 1,
      "type": "addition"
    },
    {
      "product": "CC(=N)CCOC(CN)NF",
      "barrier": 50,
      "reaction_energy": -5,
      "error": 1,
      "type": "addition"
    },
    {
      "product": "C.N=C(CCO)NC/C=N\\F",
      "barrier": 85,
      "reaction_energy": -6,
      "error": 1
    }
  ]
}


{
  "reactant": "COP(F)C(C)(C)N",
  "reactions_kcal_mol": [
    {
      "product": "CC1(C)NP1F.CO",
      "barrier": 60,
      "reaction_energy": 34,
      "error": 1,
      "type": "loss of methanol"
    },
    {
      "product": "COP(N)C(C)(C)F",
      "barrier": 66,
      "reaction_energy": 13,
      "error": 1
    },
    {
      "product": "C=C(C)P(F)OC.N",
      "barrier": 69,
      "reaction_energy": 18,
      "error": 1,
      "type": "loss of ammonia"
    },
    {
      "product": "C=O.CC(C)(N)PF",
      "barrier": 73,
      "reaction_energy": 40,
      "error": 1,
      "type": "loss of formaldehyde"
    }
  ]
}